Loss of ammonia, calculated (gas phase, electronic energies; products apart; closed-shell steps only; from a machine-learned potential, ±0.6 kcal/mol)

(barrier, reaction energy; kcal/mol)
- NC/C(O)=C\S → C=C(O)C=S.N: 33.7, +8.5
- CC(N)C(N)=C=N → C/C=C(\N)C#N.N: 39.0, -15.9
- NC(O)C(=O)C(=O)Br → N.O=CC(=O)C(=O)Br: 41.4, +21.2
- CC(=S)C(C)CC(N)(N)NN → CC(=S)C(C)C/C(N)=N/N.N: 50.0, -1.7
- CN1SC(=O)CC1N → Cn1ccc(=O)s1.N: 58.6, +5.9
- C/C=C(/SN)C(C)CC → C=CC(=S)C(C)CC.N: 63.8, +4.9
- C=N/C(CN)=C(\C)CC → C=NC(=C)C(=C)CC.N: 71.0, +10.9
- CCC(C)(N)NC=N → C/C=C(\C)NC=N.N: 71.2, +18.1
- CC/C(C#N)=C/CN → C=C/C(C#N)=C\C.N: 76.4, +12.5
- C/C=C(/C)CCC(C)N → C/C=C(/C)C/C=C/C.N: 76.5, +15.2